[1,2] hydrogen shift: 12 computed examples (electronic energies, gas phase; closed-shell steps only; machine-learned potential)

barrier, reaction energy in kcal/mol
CCCN(C)CC>>CC[CH-][NH+](C)CC  81.2 ± 0.5  60.7 ± 0.5
CC1=[O+]COC(O)[BH-]1Cl>>C[C@@H]1OCO[C@H](O)B1Cl  6.5 ± 0.6  -11.0 ± 0.6
ON1[C@]2(F)CC[C@@]1(Cl)CC2>>[O-][NH+]1C2(F)CCC1(Cl)CC2  51.8 ± 0.7  21.2 ± 0.7
O=C1C=CC2CC1=NN2>>[O-]C1=C2CC(C=C1)N=[NH+]2  64.9 ± 2.1  12.5 ± 0.6
C=C(C)C1(C)C=CNO1>>C=C(C)C1(C)C[C]NO1  58.6 ± 0.6  18.6 ± 0.6
CCOC(N)N(O)C(=N)CCl>>CCOC(N)[NH+]([O-])C(=N)CCl  54.9 ± 0.8  21.6 ± 0.8
C=NO[C@@H]1CC[C@]1(C)N=C>>[CH]NO[C@@H]1CC[C@]1(C)N=C  79.3 ± 0.7  37.4 ± 0.7
C[SiH2]C/C(N)=N/O>>C[SiH2]C/C(N)=[NH+]/[O-]  54.8 ± 0.5  11.9 ± 0.5
CC1(C)N=C[C]O1>>CC1(C)NC#CO1  88.4 ± 0.5  48.2 ± 0.5
BrC(Br)=NC#CC1CC1>>BrC(Br)=N[C]C=C1CC1  82.8 ± 0.6  28.2 ± 0.7
C=C1CCCN=C1C(=O)Br>>C=C1CCC=[NH+]/C1=C(/[O-])Br  56.6 ± 0.7  4.4 ± 0.7
C=NP1NC=NN1C>>C=NP1N[C]NN1C  65.7 ± 0.6  27.9 ± 0.6